Lowest calculated barriers found (electronic energies, gas phase; products apart)

Reactant: CN=C=C=C([SiH3])CO
Product: C/N=C/C#C[SiH3].C=O
Reaction energy: 28 ± 2 kJ/mol
Barrier: 156 ± 2 kJ/mol

Reactant: CN=C=C=C([SiH3])CO
Product: C=N[C]/C=C(/[SiH3])CO
Reaction energy: 30 ± 2 kJ/mol
Barrier: 223 ± 3 kJ/mol

Reactant: CN=C=C=C([SiH3])CO
Product: CN=C=C1[SiH2]C1CO
Reaction energy: -12 ± 2 kJ/mol
Barrier: 252 ± 9 kJ/mol

Reactant: CN=C=C=C([SiH3])CO
Product: C=O.CN=C=C=C[SiH3]
Reaction energy: 88 ± 2 kJ/mol
Barrier: 279 ± 2 kJ/mol

Reactant: CN=C=C=C([SiH3])CO
Product: CNC#C/C([SiH3])=C/O
Reaction energy: -28 ± 2 kJ/mol
Barrier: 283 ± 2 kJ/mol

Reactant: CN=C=C=C([SiH3])CO
Product: C/N=C1\OCC=C1[SiH3]
Reaction energy: -195 ± 2 kJ/mol
Barrier: 332 ± 2 kJ/mol